Isomers by computed energy, kcal/mol (gas phase, no zero-point energy; best shapes found; from a machine-learned potential)

CC(=O)NC(CCl)C(=O)O < O=C(O)C(CCl)/N=C/CO < O=C(O)[C@H](CCl)N[C@@H]1CO1 < OC(O)=C(CCl)NC1CO1 < O=C(O)[C@H](CCl)N[C@@H]1[CH-][OH+]1
0.0, 31.1 ± 0.7, 45.5 ± 0.7, 69.3 ± 0.7, 104.1 ± 0.7

O=C/C=C1/SC(F)C1=S < O=CC#CC(=S)C(F)S < O=C=C=C=C(S)C(F)S < O=CC#C[C@]1(S)S[C@H]1F < O=CC1=C=C(S)C(F)S1
0.0, 24.4 ± 0.6, 26.1 ± 0.6, 28.3 ± 0.6, 41.1 ± 2.1

O=C(O)C(N[SiH3])c1ccc(Cl)cc1 < O=C(O)[C@H]1N[SiH2][C@H]2C=C(Cl)CC=C12 < O=C(O)[C@H]1N([SiH3])[C@]12C=CC(Cl)=CC2
0.0, 10.0 ± 0.9, 42.5 ± 0.9

CC(C)=NC(CCO)C(=O)O < CC1=NC(CCO)C(O)(O)C1 < C=C(C)NC(CCO)C(=O)O < C[C@H]1COCC[C@H](C(=O)O)N1 < CC(C)=[NH+]/C(CCO)=C(\[O-])O < CC1=N[C@H](CCO)[C@@H](O)OC1
0.0, 1.2 ± 0.8, 2.0 ± 0.8, 2.7 ± 0.8, 15.7 ± 0.8, 16.3 ± 0.8

CC1=N[C@H]2CN[C@H](Cl)C2=[N+]1[S-] < CC1=NC2CNC(Cl)=C2N1S < CC1=N[C@H]2CN3[C@@H](Cl)[C@]23N1S
0.0, 2.7 ± 0.8, 33.0 ± 0.8

OP1CCC(SCCl)C1 < C[C@H]1OPC[C@@H]1SCCl < ClCSC1CCOPC1 < C=CC(CPO)SCCl
0.0, 14.3 ± 0.6, 16.5 ± 0.6, 27.0 ± 0.6